Isomers by computed energy, kJ/mol (electronic energies, gas phase; best shapes found)

isomer,energy
CC(C)C(=O)C(=S)Cl,0
C/C=C(\OC)C(=S)Cl,78 ± 2
C=C/C(OC)=C(/S)Cl,101 ± 2
COC(=C=S)C(C)Cl,120 ± 2
CO[C@]12S[C@@]1(Cl)[C@H]2C,217 ± 2

isomer,energy
C=C1CC(=O)C(C)CN1,0
C[C@H]1C[C@@]2(CN2)CC1=O,51 ± 3
C=NC(=C)CC(=O)CC,77 ± 3
C=C1C/C(=C/C)OCN1,79 ± 3
C=NC(=C)C/C(O)=C/C,112 ± 3
C[C@H]1C[C@@]23C[C@]12OCN3,233 ± 3

isomer,energy
C=C/C=C(/N=O)SC,0
C=C/C=C(\N=O)SC,13 ± 2
CSC1(N=O)C=CC1,45 ± 2
CS[C@]12C=C[C@H]1N2O,134 ± 2

isomer,energy
C/C=C(/C)C(C(=O)Cl)=C(C)C,0
C=C/C(C)=C(/C(=O)Cl)C(C)C,18 ± 3
C=C(C)C(/C(C)=C\C)=C(\O)Cl,76 ± 3
C=C[C@]1(C)C(=C(C)C)[C@@]1(O)Cl,160 ± 3

isomer,energy
N=CC1(N)OC(=O)CC1=S,0
N[C@]12C=NO[C@H](CC1=S)O2,176 ± 3
N[C@@]12C=NO[C@]1(CC=O)S2,180 ± 3
N[C@]12C=NO[C@H](C=C1S)O2,197 ± 3
S[C@@]12C[C@H]3ON=C[C@]1(N2)O3,345 ± 3

isomer,energy
S=C1C[C@H]2SCC[C@H]2S1,0
S=C=C[C@H]1SCC[C@H]1S,131 ± 3
S=C/C=C/SCCC=S,187 ± 3
S=C/C=C/C(S)CC=S,197 ± 3
S=C=CCSCCC=S,209 ± 3
CCSC(C=S)C=C=S,212 ± 3
S=C=C=CC(S)CCS,247 ± 3
[S-]/C=C/[C@H]1[S+]=CC[C@H]1S,268 ± 9

isomer,energy
C/C=N/C(C)(C)C(C)=O,0
C=C1OC(C)NC1(C)C,2 ± 3
C=C(O)C(C)(C)/N=C/C,41 ± 3

isomer,energy
C#CC/C(C)=C\C(=C)N,0
C#CCC1(C)C=C(N)C1,27 ± 3
C#CCC(C)(C)C=C=N,29 ± 3
C=C=CC1(N)C=C(C)C1,44 ± 3

isomer,energy
C=CCC(Cl)C[O-],0
ClC1C[CH-]COC1,66 ± 2
C=[C-]CC(Cl)CO,68 ± 2
C=CC[C-](Cl)CO,81 ± 2

isomer,energy
C=C1/C(=N\C)NCN1C,0
C=NC1=NCN(C)CC1,6 ± 3
C=NC1=NCN(C)C1C,6 ± 3
C=N[C@]12C[C@H]1N(C)CN2,101 ± 3
C=NC1(N=C)CC1NC,136 ± 3
C=N[C-](C/C=N/C)[NH+]=C,160 ± 3